Calculated reactions, lowest barriers found (electronic energies, gas phase; reactants and products apart; closed-shell steps only; ±0.7 kcal/mol)

Reactions of CC(O)C#CCl.O=C1C=COC1

| product | reaction energy (kcal/mol) | barrier (kcal/mol) |
|---|---|---|
| CC(O)=C=C(Cl)C1CC(=O)CO1 | -28.9 | 32.2 |
| CC(O)=C=C(Cl)OC1C=COC1 | -10.1 | 43.8 |

---

Reactions of NO/C(=C\F)C(O)S

| product | reaction energy (kcal/mol) | barrier (kcal/mol) |
|---|---|---|
| NO/C(C=S)=C\F.O | +10.0 | 45.0 |
| NO/C(C=O)=C\F.S | +10.4 | 45.3 |